Isomers, calculated energies in kcal/mol (electronic energies, gas phase; best shapes found; from a machine-learned potential, ±0.5 kcal/mol)

| isomer | energy |
|---|---|
| CC(=C=O)C(=S)CO | 0.0 |
| CSC(C=O)C=C=O | 2.9 |
| C=C(SC)C(O)=C=O | 19.5 |
| CSC(=C=C=O)CO | 19.9 |

| isomer | energy |
|---|---|
| C=C(C=N)CCCl | 0.0 |
| C/C(C=N)=C\CCl | 3.4 |
| C=CC(C)(Cl)C=N | 4.1 |
| C[C@@]1(C=N)C[C@H]1Cl | 9.0 |